Lowest calculated barriers found (gas phase, no zero-point energy; products apart; from a machine-learned potential, ±0.6 kcal/mol)

Reactions of COBC(O)C(C)=O
* COBO/C(C)=C/O, activation energy 18.5 kcal/mol, energy change -15.8 kcal/mol
* COB[C@@H]1O[C@@]1(C)O, activation energy 59.8 kcal/mol, energy change +18.9 kcal/mol
* COB[C@@H]1O[C@]1(C)O, activation energy 61.4 kcal/mol, energy change +19.2 kcal/mol
* C.COBC=O.[C-]#[O+], activation energy 72.6 kcal/mol, energy change +25.4 kcal/mol
* C=C(O)C(O)BOC, activation energy 73.1 kcal/mol, energy change +12.1 kcal/mol


Reactions of CC/C(=C\PC)CCCS
* CCC1(CPC)CCCS1, activation energy 46.6 kcal/mol, energy change -18.1 kcal/mol
* C.C=C(/C=P/C)CCCS, activation energy 74.2 kcal/mol, energy change +16.4 kcal/mol
* CCC(/C=P\C)CCCS, activation energy 74.5 kcal/mol, energy change +1.7 kcal/mol
* C.C/C=C(\C=P)CCCS, activation energy 74.9 kcal/mol, energy change +19.8 kcal/mol